Easiest reactions found, calculated (gas phase, electronic energies; reactants and products apart; closed-shell steps only; machine-learned potential, ±0.6 kcal/mol)

**CCOC(N)(C=O)CC**
* CCC(=N)C=O.CCO, reaction energy 15 kcal/mol   barrier 56 kcal/mol  (loss of ethanol)
* CCOC(=N)CC.[C-]#[O+].[H][H], reaction energy 20 kcal/mol   barrier 70 kcal/mol
* C=C.CCC(N)(O)C=O, reaction energy 15 kcal/mol   barrier 73 kcal/mol  (loss of ethylene)
* C/C=C(/C=O)OCC.N, reaction energy 15 kcal/mol   barrier 75 kcal/mol  (loss of ammonia)
* CC[C@]1(N)OCC[C@@H]1O, reaction energy -8 kcal/mol   barrier 79 kcal/mol

* * *

**O=C(Br)N1PS1.O=CC=C=CO**
* O=C/C=C(\C=O)C(O)(Br)N1PS1, reaction energy -26 kcal/mol   barrier 13 kcal/mol  (addition)
* O=C(Br)N1SP1O/C=C\C=C\O, reaction energy -51 kcal/mol   barrier 17 kcal/mol  (addition)
* O=C/C=C/C(O)P1SN1C(=O)Br, reaction energy -41 kcal/mol   barrier 34 kcal/mol  (addition)
* O=C(Br)N1SP1C(O)C=C=CO, reaction energy -20 kcal/mol   barrier 34 kcal/mol  (addition)

* * *

**CC/C=C(\F)C(S)CC**
* CCC/C(F)=C(\S)CC, reaction energy -1 kcal/mol   barrier 53 kcal/mol
* CC/C=C\F.CCC=S, reaction energy 25 kcal/mol   barrier 88 kcal/mol